Calculated reactions (electronic energies, gas phase; products apart; closed-shell steps only; from a machine-learned potential)

reactant: CB[C@@:1]1(OC)[CH2:2][O:3][C@@H:4]1C
product: CB/[C:1](OC)=[CH:4]/C.[CH2:2]=[O:3]
bonds: broken C1–C2, O3–C4
barrier: 202 ± 9 kJ/mol
reaction energy: +24 ± 3 kJ/mol

reactant: CB[C@@]1(OC)C[O:1][C@@H:2]1[CH3:3]
product: CBC(C[OH:1])(OC)[CH:2]=[CH2:3]
bonds: broken O1–C2, C3–H4; formed O1–H4
barrier: 264 ± 3 kJ/mol
reaction energy: -24 ± 3 kJ/mol

reactant: BN[CH:1](C)[CH2:2]/[C:3](C)=C\P
product: BN[C:1](C)=[CH2:2].C/[CH:3]=C\P
bonds: broken C1–H4, C2–C3; formed C3–H4
barrier: 303 ± 3 kJ/mol
reaction energy: +94 ± 3 kJ/mol

reactant: B[NH:1]C(C)C/[C:2](C)=[CH:3]\P
product: B[N:1]1[C@H](C)C[C@H:2](C)[C@@H:3]1P
bonds: broken N1–H4; formed N1–C3, C2–H4
barrier: 408 ± 9 kJ/mol
reaction energy: -37 ± 3 kJ/mol